Computed activation energies (gas phase, no zero-point energy; ±0.04 eV)

# N=C(CCC(=O)O)c1ccc(F)cc1
→ OC1(O)CCC(c2ccc(F)cc2)=N1: activation energy 2.10 eV
→ N=C1CCC(=O)O[C@H]2C=C(F)C=C[C@H]12: activation energy 3.27 eV
→ N=C1CC=C(O)O[C@H]2C=C(F)C=C[C@H]12: activation energy 3.37 eV
→ CCC(=N)c1ccc(F)cc1.O=C=O: activation energy 3.38 eV
→ N=C(CC=C=O)c1ccc(F)cc1.O: activation energy 3.53 eV
→ Fc1ccccc1.N#CCCC(=O)O: activation energy 4.40 eV
→ CCC(=O)O.N#Cc1ccc(F)cc1: activation energy 4.47 eV